Partners for C1=C(C2CO2)C1: lowest calculated barriers found (gas phase, no zero-point energy; relative to separate molecules)

| partner | products | barrier (kcal/mol) | reaction energy (kcal/mol) |
|---|---|---|---|
| diazomethane | C1O[C@@H]1[C@]12CN=N[C@H]1C2 | 9.5 ± 0.6 | -62.7 ± 0.6 |
| 1,3-butadiene | C1=CC[C@@]2([C@@H]3CO3)C[C@H]2C1 | 11.1 ± 0.4 | -70.8 ± 0.4 |
| vinyl alcohol | O=CCC1(C2CO2)CC1 | 15.8 ± 0.4 | -58.2 ± 0.4 |
| pyridine | C1=C[C@@H]2N=C[C@H]1[C@@H]1C[C@]21[C@@H]1CO1 | 17.2 ± 0.9 | -26.9 ± 0.8 |
| 2-methoxybutadiene | COC1=CC[C@@H]2C[C@]2([C@@H]2CO2)C1 | 17.6 ± 0.5 | -71.0 ± 0.5 |
| hydrogen cyanide | N=CC1(C2CO2)C=C1 | 32.2 ± 0.6 | -11.5 ± 0.6 |
| silane | [SiH3]OCC=C1CC1 | 35.3 ± 0.5 | -77.5 ± 0.5 |
| dimethylamine | [CH2-]/C(=C/[NH+](C)C)C1CO1 | 36.6 ± 2.1 | -10.1 ± 0.6 |
| hydrogen fluoride | FC1(C2CO2)CC1 | 41.1 ± 0.5 | -37.2 ± 0.5 |
| water | OC1(C2CO2)CC1 | 44.8 ± 0.3 | -39.6 ± 0.3 |